Addition, calculated reaction energy (gas phase, no zero-point energy; relative to separate molecules; closed-shell steps only; from a machine-learned potential, ±0.8 kcal/mol)

reaction energy in kcal/mol
C=C(O)OO.C=NC1(C)CS1 → CC1(NCCC(=O)OO)CS1: -47.9
Cn1cccc1O.N=c1ccsn1F → CN1C=C[C@H]([C@H]2CC(=N)N(F)S2)C1=O: -34.3
C/C(=C\O)CS.C=C(C)C(=O)Cl → C/C(=C\O)CSC/C(C)=C(\O)Cl: -5.1
C=CC(=C)Br.CC(=O)SO → C=CC(C)(Br)S(=O)C(C)=O: -3.5
C/C(C=N)=C/N.NC1C[SiH2]C1 → C/C(=C/N)[C@H](N)[Si@@H]1C[C@@H](N)C1: -14.7
C#CC(C)(F)Br.CN(C)/C=N/O → CN(C)/C=N/O/C=C/C(C)(F)Br: -38.2
CNNC(C)=S.CP(Cl)NS → CNNC(C)(S)N(S)P(C)Cl: 3.9
C=CC(=C)Br.CC(=O)SO → C/C=C(/Br)CCC(=O)SO: -23.6
C=C/C=C(/C)O.[SiH3]NC1CO1 → C=C[C@H]([C@H](C)O)N([SiH3])[C@H]1CO1: -7.7
CCF.Cc1ncc[nH]1 → C[C@H](F)[C@]1(C)N=CCN1: 2.8